Calculated relative energies of isomers, kcal/mol (gas phase, electronic energies; best shapes found)

isomer,energy
O=NC(=O)[C@@H]1C[C@H]1F,0.0
O=N/C(O)=C1/CC1F,14.1 ± 2.1
O=C1N(O)[C@@]12C[C@H]2F,24.7 ± 2.1
O=[NH+]/C([O-])=C1/CC1F,32.3 ± 2.1

isomer,energy
CC[C@@]1(C)SCC[C@@H]1CO,0.0
CC1(C)CSCCC1CO,0.3 ± 0.7
C/C=C(\C)C(CO)CCS,17.9 ± 0.7
CC/C(C)=C(\CO)CCS,18.2 ± 0.7
CC[C@H](C)[C@@H](CO)CC=S,19.8 ± 0.7
C=C(CC)C(CO)CCS,21.6 ± 0.7
C=C[C@H](CO)[C@](C)(S)CC,21.9 ± 0.7

isomer,energy
O=C1OCCC(F)S1,0.0
O=C(F)CCOC=S,5.8 ± 0.6
C=CC(F)OC(=O)S,11.1 ± 0.6
FC1CCOC(=S)O1,13.8 ± 0.6
O=C(S)OC/C=C/F,15.8 ± 0.6
O=CCCOC(F)=S,20.6 ± 0.6
O=CCC(F)OC=S,22.6 ± 0.6

isomer,energy
CC1=C=C(O)NN=C1,0.0
CC(=C=NN)C=C=O,13.5 ± 0.6
C/C(C#CO)=C\N=N,31.4 ± 0.6
CC1=C(C=O)C/1=N\N,34.4 ± 0.6
CC(=C=NN)C#CO,43.7 ± 0.6
CC(=C=[NH+]N)C#C[O-],45.0 ± 0.6
CC1=C=C(O)/C1=N\N,59.4 ± 0.6

isomer,energy
C/C(O)=C\CF,0.0
CC(O)/C=C/F,5.0 ± 0.4
C[C@@H]1O[C@H]1CF,15.4 ± 0.4

isomer,energy
O=C1C=CCC(CCO)C1,0.0
OCCC1C=CC=C(O)C1,11.5 ± 0.4
C=C(CCO)CCC=C=O,30.3 ± 0.4
C=CCC(C=C=O)CCO,31.4 ± 0.4